Calculated reaction energies (electronic energies, gas phase; products apart; ±0.5 kcal/mol)

C[C@@H]1C(=O)[C@H]2C(=O)[C@H]21
  CC1C(=O)C=CC1=O   ΔE -45 kcal/mol

CCOOBr
  CC=O.OBr   ΔE -48 kcal/mol
  C=C.OOBr   ΔE +23 kcal/mol